Easiest reactions found, calculated (gas phase, no zero-point energy; products apart; closed-shell steps only; from a machine-learned potential)

C/C=C1/C(Br)=CC1C

| product | reaction energy (kcal/mol) | barrier (kcal/mol) | kind |
|---|---|---|---|
| CC=C=C(Br)/C=C/C | 4.4 ± 0.6 | 39.8 ± 0.6 | ring opening |
| C=CC1=C(Br)CC1C | -3.6 ± 0.6 | 78.0 ± 0.6 | [1,5] hydrogen shift |
| CCC1=C(Br)[C@H]2C[C@@H]12 | 17.4 ± 0.6 | 82.8 ± 2.1 |  |
| CCC1=C(Br)C=C1C | 32.2 ± 0.6 | 84.8 ± 0.6 | [1,5] hydrogen shift |
| CC#CC(C)/C=C/Br | 7.6 ± 0.6 | 103.8 ± 0.7 |  |

C=NC(CC)C(C)=C=O

| product | reaction energy (kcal/mol) | barrier (kcal/mol) | kind |
|---|---|---|---|
| C#N.CC/C=C(/C)C=O | -1.0 ± 0.6 | 48.3 ± 0.7 | loss of hydrogen cyanide |
| C/N=C/C(C)=C=O.C=C | 19.0 ± 0.6 | 58.1 ± 0.6 | loss of ethylene |
| C=N[C@H]1CCC(=O)[C@H]1C | -23.6 ± 0.6 | 63.3 ± 0.6 |  |
| C=C1C(=O)CNC1CC | -17.8 ± 0.6 | 74.3 ± 2.1 |  |
| C=N/C(CC)=C(/C)[C]O | 50.3 ± 0.7 | 82.8 ± 0.6 | [1,4] hydrogen shift |

CNP1COC1C

| product | reaction energy (kcal/mol) | barrier (kcal/mol) | kind |
|---|---|---|---|
| C/C=[O+]/C[P-]NC | 43.1 ± 2.1 | 48.2 ± 2.1 | ring opening |
| C=PNC.CC=O | 3.1 ± 0.5 | 55.4 ± 2.1 | retro-[2+2] cycloaddition |
| C=CP(CO)NC | -3.6 ± 0.5 | 63.9 ± 0.5 |  |
| C/N=P/C(C)OC | 7.5 ± 0.5 | 80.7 ± 0.5 |  |

C[C@H]1OCO[C@@H](N)C1=O

| product | reaction energy (kcal/mol) | barrier (kcal/mol) | kind |
|---|---|---|---|
| CC(OC=O)/C(O)=C/N | -8.6 ± 0.6 | 58.8 ± 0.6 |  |
| CC(OC=O)/C(O)=C\N | -3.0 ± 0.6 | 63.4 ± 0.6 |  |
| CC(OCN)C(=O)C=O | 9.4 ± 0.6 | 69.1 ± 0.7 |  |
| C=CC(=O)C(N)OCO | 9.7 ± 0.6 | 73.3 ± 0.6 |  |
| CC1OCOC(N)=C1O | 4.1 ± 0.7 | 81.9 ± 0.7 | [1,3] hydrogen shift |

CC[SiH](CC)SCCl

| product | reaction energy (kcal/mol) | barrier (kcal/mol) | kind |
|---|---|---|---|
| C=S.CC[SiH](Cl)CC | 8.8 ± 0.6 | 43.7 ± 0.6 |  |
| CC[Si](=S)CC.CCl | 9.9 ± 0.6 | 70.0 ± 0.6 | loss of chloromethane |
| CC[SiH2]CC.S=CCl | 45.6 ± 0.6 | 75.1 ± 0.6 |  |

C=C/C(O)=C\C(=S)CO

| product | reaction energy (kcal/mol) | barrier (kcal/mol) | kind |
|---|---|---|---|
| OCC1=CC(O)=CCS1 | -13.6 ± 0.6 | 12.6 ± 0.6 | ring closure (ring of 6) |
| OC1=CCOCC(=S)C1 | -1.6 ± 0.6 | 46.4 ± 0.6 |  |
| OC1=CC(=S)COCC1 | -6.8 ± 0.6 | 51.7 ± 0.6 |  |
| O/C=C1\C=C(O)CCS1 | -17.9 ± 0.6 | 55.8 ± 0.6 |  |
| C=CC(=O)/C=C(/S)CO | -4.5 ± 0.6 | 57.2 ± 0.7 | [1,5] hydrogen shift |
| C=C1SC(CO)=CC1O | -6.7 ± 0.7 | 58.0 ± 0.7 |  |
| C=CC(O)C=C=S.C=O | 36.5 ± 0.6 | 70.8 ± 0.6 | loss of formaldehyde |